Computed reactions, easiest found (gas phase, electronic energies; reactants and products apart; closed-shell steps only; from a machine-learned potential)

reaction, barrier, reaction energy (kcal/mol)
N=C1CCOC1C=O>>N#CCCO/C=C/O,36 ± 1,10 ± 1
N=C1CCOC1C=O>>N=C(/C=C\O)CC=O,63 ± 1,-7 ± 1
N=C1CCOC1C=O>>N=C1CCO/C1=C/O,67 ± 1,-2 ± 1
N=C1CCOC1C=O>>O[C@@H]1NC2=CCO[C@@H]21,69 ± 1,33 ± 1
N=C1CCOC1C=O>>N=C=CCO/C=C\O,69 ± 1,33 ± 1
N=C1CCOC1C=O>>C=CC(=N)C(O)C=O,82 ± 1,6 ± 1
NCOC#CC(P)S>>C=N.O=C=CC(P)S,20 ± 1,-9 ± 1
NCOC#CC(P)S>>NCC(=C=O)C(P)S,32 ± 1,-31 ± 1
NCOC#CC(P)S>>NCOC(S)=C=CP,48 ± 1,-8 ± 1
NCOC#CC(P)S>>NCOC#CC=P.S,56 ± 2,14 ± 1
CCB(O)CCC(C)CN>>C=C.CC(CN)CCBO,54 ± 1,35 ± 1
CCB(O)CCC(C)CN>>C=C(C)CCB(O)CC.N,77 ± 1,12 ± 1
O=C=C1NNC(O)O1>>N=C=O.N=CO.[C-]#[O+],28 ± 1,-52 ± 1
O=C=C1NNC(O)O1>>O=C=C=NNC(O)O,80 ± 1,3 ± 1
C=C1OCC2=C(N)C2O1>>C=C(O)OCC1=CC1=N,29 ± 1,-1 ± 1
C=C1OCC2=C(N)C2O1>>NC12C=C1COC(=O)C2,30 ± 1,-21 ± 1
C=C1OCC2=C(N)C2O1>>CC(=O)OCC1=CC1=N,47 ± 1,-26 ± 1
C=C1NC1CO.OC1C=CCC1>>OC[C@@H]1N=C1C[C@@H]1CC[C@@H](O)C1,30 ± 1,-29 ± 1
C=C1NC1CO.OC1C=CCC1>>C=C1N[C@@H]1CO[C@@H]1CCC[C@H]1O,56 ± 1,-14 ± 1
C=C1NC1CO.OC1C=CCC1>>C[C@@]1([C@@H]2C=C[C@@H](O)C2)N[C@H]1CO,85 ± 1,-36 ± 1
CCP1C(=S)CC(C)N=C1F>>C=C.CC1CC(S)=PC(F)=N1,45 ± 1,31 ± 1
CCP1C(=S)CC(C)N=C1F>>CCP(F)C1=NC(C)CC1=S,57 ± 1,-16 ± 1
CCP1C(=S)CC(C)N=C1F>>C=C.CC1CC(=S)P=C(F)N1,61 ± 1,30 ± 1
CCP1C(=S)CC(C)N=C1F>>CCP1C(S)=CC(C)N=C1F,61 ± 1,3 ± 1
CCP1C(=S)CC(C)N=C1F>>CC.CC1=NC(F)=PC(=S)C1,69 ± 1,25 ± 1
CCP1C(=S)CC(C)N=C1F>>C=CCC(=S)P(CC)C(=N)F,77 ± 1,22 ± 1
CC[C@@H](OC)[C@H](C)NN>>C=CC(CC)OC.NN,79 ± 1,22 ± 1
CC[C@@H](OC)[C@H](C)NN>>C/C=N/N.CCCOC,103 ± 1,13 ± 1